Isomers by computed energy, eV (gas phase, electronic energies; best shapes found)

C=NNC(=O)C1=C(CC)SC1 < C=NNC(=O)C(=C)C(=S)CC < C=N/N=C1\OC\C1=C(\S)CC < C=NNC1=C(C(=S)CC)CO1 < C#[N+]NC1OC/C1=C(/[S-])CC
0.00, 0.15 ± 0.03, 0.98 ± 0.03, 1.04 ± 0.03, 3.85 ± 0.09

O=C1CN=C(CB(O)O)O1 < C=C1N=CC(OB(O)O)O1 < O=C/C=N\C(=O)CB(O)O < O=C=C/N=C(\O)CB(O)O < O=C/C=N\C(O)=C\B(O)O < O=C(CB(O)O)N=C=CO < O=C/C=N\C1(O)CB(O)O1
0.00, 0.21 ± 0.03, 1.22 ± 0.03, 1.50 ± 0.03, 1.53 ± 0.03, 2.12 ± 0.03, 2.32 ± 0.03

N#CN1SOCC1O < N#CNSOCC=O < N=C=NSOCC=O
0.00, 0.05 ± 0.02, 0.30 ± 0.02